Easiest reactions found, calculated (gas phase, electronic energies; reactants and products apart; ±0.6 kcal/mol)

**CNC.N#CCCF**
- CN(C)C(=N)CCF: ΔE -13.6 kcal/mol   barrier 46.6 kcal/mol
- CCC#N.CNCF: ΔE -10.8 kcal/mol   barrier 78.8 kcal/mol
- C/N=C(/CCF)NC: ΔE -12.0 kcal/mol   barrier 79.8 kcal/mol